Computed reactions, easiest found (electronic energies, gas phase; reactants and products apart; closed-shell steps only; machine-learned potential)

product, reaction energy, barrier (eV)

From C=CC=C=C=N.N/C(O)=C\SP
C=CC=C=C(N)C(SP)C(N)=O	-2.12 ± 0.04	0.83 ± 0.04
C=C/C=C(/C#N)C(N)(O)CSP	-2.39 ± 0.04	0.88 ± 0.04
C[C@H](C=C=C=N)[C@@H](SP)C(N)=O	-1.79 ± 0.04	0.98 ± 0.04
C=CCC(=C=N)C(SP)C(=N)O	-1.52 ± 0.04	1.01 ± 0.04

From CC1=C(O)OOCNC1
CC(CNC=O)C(=O)O	-4.40 ± 0.03	0.39 ± 0.03
CC1(C(=O)O)CNCO1	-3.53 ± 0.03	0.58 ± 0.09

From CC[C@H]1O[C@@](C)(F)[C@H]1C
C/C=C\CC.CC(=O)F	0.08 ± 0.03	2.54 ± 0.03
C/C=C/[C@H](C)[C@@](C)(O)F	-0.33 ± 0.03	2.71 ± 0.03
C/C=C(/C)F.CCC=O	0.72 ± 0.03	2.83 ± 0.03
CCC(O)/C(C)=C(/C)F	0.19 ± 0.03	4.27 ± 0.03
CC[C@H]1[OH+][C@@](C)(F)[C-]1C	3.92 ± 0.03	4.27 ± 0.03